Calculated relative energies of isomers, kcal/mol (gas phase, electronic energies; best shapes found; ±0.6 kcal/mol)

| isomer | energy |
|---|---|
| C[C@H]1SCC(=O)O[C@H]1S | 0.0 |
| CC(C=S)SCC(=O)O | 3.6 |
| CC(SCC=O)C(=O)S | 9.3 |
| CCSCC(=O)OC=S | 11.5 |
| C[C@H]1SC=C(O)O[C@H]1S | 15.9 |

| isomer | energy |
|---|---|
| O=NOC(O)COP(=O)(O)O | 0.0 |
| O=[N+]([O-])C(O)COP(=O)(O)O | 1.3 |
| O=C[N+]([O-])(O)COP(=O)(O)O | 19.7 |

| isomer | energy |
|---|---|
| C=C1N[C@H](C)C[C@@H]1O | 0.0 |
| C=C(C=O)NC(C)C | 1.8 |
| C=CCC(O)C(C)=N | 7.0 |
| C=C(/N=C/C)C(C)O | 12.2 |
| C[C@@H]1C[C@H](O)[C@H]2CN12 | 19.5 |
| CC1=[NH+][C-](C)CC1O | 31.2 |
| [CH-]=C1[NH2+][C@H](C)C[C@@H]1O | 65.0 |

| isomer | energy |
|---|---|
| CNC(Cl)/C=C/C=O | 0.0 |
| CN1[C@@H](CC=O)[C@H]1Cl | 14.5 |
| CN1[C@H](Cl)[C@H]1CC=O | 16.3 |
| CN[C@H](Cl)[C@H]1C=CO1 | 24.2 |